Computed barriers and reaction energies (gas phase, electronic energies; reactants and products apart; closed-shell steps only)

C#C[C:1](N)(C(C)=[O:4])[CH2:2][OH:3] → C#C/[C:1](N)=C(/C)[OH:4].[CH2:2]=[O:3] (loss of formaldehyde): broken C1-C2, O3-H5; formed O4-H5; activation energy 40.6 ± 0.6 kcal/mol, ΔE = 25.5 ± 0.6 kcal/mol

CC(=O)[C:2](N)(C#[CH:1])[CH2:3][OH:4] → CC(=O)[C:2](N)=C=[CH2:1].[CH2:3]=[O:4] (loss of formaldehyde): broken C2-C3, O4-H5; formed C1-H5; activation energy 42.7 ± 0.7 kcal/mol, ΔE = 13.4 ± 0.6 kcal/mol

C#CC(CO)([NH2:1])[C:2](C)=[O:3] → C#C[C@]1(CO)[NH:1][C@:2]1(C)[OH:3] (rearrangement): broken N1-H4; formed N1-C2, O3-H4; activation energy 65.5 ± 0.6 kcal/mol, ΔE = 21.9 ± 0.6 kcal/mol

N[C:2](C#[CH:1])(CO)[C:3](=O)[CH3:4] → N[C:2](=C=[CH2:1])CO.O=[C:3]=[CH2:4] (loss of ketene): broken C2-C3, C4-H5; formed C1-H5; activation energy 70.5 ± 0.6 kcal/mol, ΔE = 25.8 ± 0.6 kcal/mol

CC(=O)C(C[OH:4])([C:2]#[CH:1])[NH2:3] → CC(=O)C12C[O:4][CH2:1][C-:2]1[NH2+:3]2 (rearrangement): broken O4-H5; formed C1-O4, C1-H5, C2-N3; activation energy 81.2 ± 0.6 kcal/mol, ΔE = 30.4 ± 0.7 kcal/mol

CC(=O)C(N)(C[OH:3])[C:2]#[CH:1] → CC(=O)C1(N)C[O:3][CH:1]=[CH:2]1 (rearrangement): broken O3-H4; formed C1-O3, C2-H4; activation energy 84.5 ± 0.6 kcal/mol, ΔE = -24.5 ± 0.6 kcal/mol

C=C(C)[Si@:1](N)(SC)[C@H:2](Cl)[CH2:3][OH:4] → C=C(C)[Si:1](N)(SC)[OH:4].Cl[CH:2]=[CH2:3] (fragmentation): broken Si1-C2, C3-O4; formed Si1-O4; activation energy 44.4 ± 0.8 kcal/mol, ΔE = -11.6 ± 0.8 kcal/mol

C=C(C)[Si@](N)(SC)[C@H:1]([Cl:2])[CH2:3]O → C=C(C)[Si](N)(SC)/[CH:1]=[CH:3]/O.[ClH:2] (loss of hydrogen chloride): broken C1-Cl2, C3-H4; formed Cl2-H4; activation energy 61.2 ± 0.8 kcal/mol, ΔE = 12.1 ± 0.8 kcal/mol

C=C(C)[Si@](N)(SC)[C@H:1](Cl)[CH2:2][OH:3] → C=C(C)[Si](N)(SC)[C:1](Cl)=[CH2:2].[OH2:3] (loss of water): broken C1-H4, C2-O3; formed O3-H4; activation energy 66.3 ± 0.8 kcal/mol, ΔE = 11.9 ± 0.8 kcal/mol

C=C(C)[Si@@:1](N)([C@H](Cl)CO)[S:2][CH3:3] → C=C(C)[Si@@H:1](N)[C@H](Cl)CO.[S:2]=[CH2:3] (fragmentation): broken Si1-S2, C3-H4; formed Si1-H4; activation energy 78.4 ± 0.8 kcal/mol, ΔE = 53.4 ± 0.8 kcal/mol

C1=NSC([CH3:1])S1.NC(C#[CH:2])=[C:3]=O → NC(=C=[CH2:2])[C:3](=O)[CH2:1]C1SC=NS1 (addition): broken C1-H4; formed C1-C3, H4-C2; activation energy 56.0 ± 2.2 kcal/mol, ΔE = -40.9 ± 0.8 kcal/mol

C/C(=C\N)C(=[S:1])[CH2:2][O:3][NH2:4] → C/C(=C\N)C([SH:1])=[CH2:2].[O:3]=[NH:4] (fragmentation): broken C2-O3, N4-H5; formed S1-H5; activation energy 40.5 ± 0.6 kcal/mol, ΔE = 29.7 ± 0.6 kcal/mol

C/C(C(=[S:2])[CH2:3]ON)=[CH:1]\N → C/C(=C1\[S:2][CH:3]1ON)[CH2:1]N (rearrangement): broken C3-H4; formed C1-H4, S2-C3; activation energy 54.6 ± 0.6 kcal/mol, ΔE = 14.5 ± 0.7 kcal/mol

C/C(=C\N)C(=S)[CH2:1][O:2][NH2:3] → C/C(=C\N)C(=S)[CH:1]=[O:2].[NH3:3] (loss of ammonia): broken C1-H4, O2-N3; formed N3-H4; activation energy 60.3 ± 0.7 kcal/mol, ΔE = -36.1 ± 0.6 kcal/mol